Computed reactions, easiest found (electronic energies, gas phase; reactants and products apart; ±0.7 kcal/mol)

Start: CC(=C=N)CBr.N#C[C@@]12C[C@@H]1S2
1. C[C@@](C#N)(CBr)C(=N)[C@@]12C[C@@H]1S2; barrier 21.1 kcal/mol, reaction energy -33.9 kcal/mol
2. C[C@](C#N)(CBr)/N=C/[C@@]12C[C@@H]1S2; barrier 27.2 kcal/mol, reaction energy -28.7 kcal/mol
3. CC(=C=NC(=N)[C@@]12C[C@@H]1S2)CBr; barrier 49.7 kcal/mol, reaction energy -10.5 kcal/mol

Start: CN1N=CC2=C1C2F.O/N=C1/C=CN=NS1
1. CN1N=C[C@@]23[C@H]4C=NN(S/C4=N\O)[C@@]12[C@H]3F; barrier 11.7 kcal/mol, reaction energy -44.5 kcal/mol
2. CN1N=C[C@@H]2[C@H](F)[C@@]21[C@]1(N=O)C=CN=NS1; barrier 16.9 kcal/mol, reaction energy -26.6 kcal/mol

Start: NCC(N)(CS)C(=O)CO
1. NC[C@@]1(N)CS[C@@]1(O)CO; barrier 47.9 kcal/mol, reaction energy 6.0 kcal/mol
2. NCC(=[NH2+])C[S-].O=CCO; barrier 61.1 kcal/mol, reaction energy 39.3 kcal/mol
3. N.NC/C(=C/S)C(=O)CO; barrier 70.7 kcal/mol, reaction energy 14.1 kcal/mol
4. CO.NCC1(N)CSC1=O; barrier 73.2 kcal/mol, reaction energy 12.5 kcal/mol
5. CO.N=C(CN)CS.[C-]#[O+]; barrier 87.4 kcal/mol, reaction energy 27.2 kcal/mol
6. C=S.NCC(N)C(=O)CO; barrier 93.9 kcal/mol, reaction energy 31.0 kcal/mol
7. CS.N=C(CN)C(=O)CO; barrier 104.8 kcal/mol, reaction energy 19.2 kcal/mol

Start: CB1C=C1CF.CNC#CCF
1. CNC(=C=CF)[C@@H]1B(C)[C@H]1CF; barrier 32.6 kcal/mol, reaction energy -17.3 kcal/mol